Isomers, calculated energies in kcal/mol (electronic energies, gas phase; best shapes found; machine-learned potential, ±0.5 kcal/mol)

isomer,energy
N#CP(O)CC=N,0.0
N#CP([O-])CC=[NH2+],3.2
N#CP1CCNO1,28.6
C=NOP(C)C#N,35.8
N=C1N2CCP1O2,53.6
N=C=PCCN=O,80.2

---

isomer,energy
NC(=O)C=O,0.0
N=C(O)C=O,10.7
O=C1NC1O,40.8